Isomers by computed energy, kJ/mol (gas phase, electronic energies; best shapes found; machine-learned potential, ±1.6 kJ/mol)

isomer,energy
C/C(CO)=C1/C=CCC1,0
CC(CO)=C1CC=CC1,16
C=C(C)C(=C)CCC=O,30
CC1=C2CCC(C2)OC1,97
C[C@H]1CO[C@H]2C[C@@]13C[C@H]23,199